Isomers, calculated energies in kcal/mol (gas phase, electronic energies; best shapes found)

C[C@@H]1CC[C@@H]([C@H](C)N)C1 < C=C[C@H](CCC)[C@H](C)N < CCCC1[C@H](C)N[C@H]1C
0, 17 ± 1, 21 ± 1

C[C@@H]1[SiH2]N[C@]2(C)CC[C@H]1C2 < C[C@@H]1C[C@@H]2C[C@H]1N[SiH2][C@H]2C < CC1=CC[C@H]([C@H](C)[SiH2]N)C1 < C=C/C(C)=C\CC(C)[SiH2]N
0, 3 ± 1, 8 ± 1, 25 ± 1

CC1=NC2(C)CN=C(C1)OC2 < C=C1CC2=NCC(C)(CO2)N1 < C=C=NC1(C)CNC(=C)OC1 < C=C=NCC(C)(CO)N=C=C
0, 4 ± 1, 6 ± 1, 21 ± 1

C#C/N=C1/OCCC1=C < C1=CCC2=C(N=1)OCC2 < [C]1CC=C2CCOC2=N1 < C1#CN=C2OCCC2C1
0, 16 ± 1, 22 ± 2, 28 ± 1

C=C1CSC=C=N1 < C=C1CS[C]C=N1 < CC1=NC#CSC1 < [C]1N=C2CSC1C2
0, 10 ± 1, 20 ± 1, 37 ± 2

C/N=N\C1CC=C(N)S1 < C=N/N=C/C/C=C(/N)S < C=C[C-](N)/[S+]=C\N=N/C
0, 1 ± 1, 46 ± 1

C/C=C(/C)NCC#N < C/C=N\C1=C(C)NC1 < C[C@H]1N=C2CN[C@]21C
0, 27 ± 1, 59 ± 1

NC1(C(F)=S)CNPNC1=O < NC1(C(F)=S)CNPN=C1O < O=C1NPNC[C@]12N[C@@]2(F)S ≈ N=PNCC(N)(C=O)C(F)=S < N[C@]1(C(F)=S)CN2PN[C@@]21O
0, 13 ± 1, 22 ± 1, 22 ± 1, 47 ± 1

C=CC(=C)C(O)CC < C/C=C\O/C(C)=C/C < C=C[C@]1(C)O[C@@H]1CC < C=C=C(C)C(O)CC < C=C[C-](C)/[O+]=C/CC
0, 5 ± 1, 9 ± 1, 12 ± 1, 45 ± 2

C=N[Si@H](N)[C@@H](C#N)CC < C=N[SiH](N)C(=C=N)CC ≈ CC[C@]1(C#N)N(C)[Si@@H]1N
0, 21 ± 1, 21 ± 1